Calculated reactions, lowest barriers found (gas phase, no zero-point energy; relative to separate molecules; products apart, ions in contact; closed-shell steps only; from a machine-learned potential)

Reactant: C/C=C(/F)OC.CC(N)C(O)=S
Product: CO[C-](F)[C@@H](C)[NH2+][C@H](C)C(O)=S
Reaction energy: +1.86 ± 0.04 eV
Barrier: 2.23 ± 0.04 eV

Reactant: C/C=C(/F)OC.CC(N)C(O)=S
Product: CC[C@@](F)(N[C@H](C)C(O)=S)OC
Reaction energy: -1.29 ± 0.04 eV
Barrier: 2.37 ± 0.04 eV


Reactant: N[C@@H]1OCN2CC[C@@H]12
Product: N=CC1CCN1CO
Reaction energy: +0.42 ± 0.02 eV
Barrier: 2.52 ± 0.02 eV

Reactant: N[C@@H]1OCN2CC[C@@H]12
Product: C=C.NC1C=NCO1
Reaction energy: +0.52 ± 0.02 eV
Barrier: 2.64 ± 0.09 eV

Reactant: N[C@@H]1OCN2CC[C@@H]12
Product: N/C=C1\CCN1CO
Reaction energy: +0.49 ± 0.02 eV
Barrier: 3.78 ± 0.02 eV


Reactant: OCC1=COC1.SN1CC=CC1
Product: OC[C@@H]1CO[C@H]1[C@H]1C=CN(S)C1
Reaction energy: -1.52 ± 0.04 eV
Barrier: 1.53 ± 0.04 eV


Reactant: Cc1ccc(CO[O-])cc1
Product: Cc1ccc(C([O-])O)cc1
Reaction energy: -3.09 ± 0.02 eV
Barrier: 1.06 ± 0.02 eV

Reactant: Cc1ccc(CO[O-])cc1
Product: Cc1ccc(C=O)cc1.[OH-]
Reaction energy: -2.59 ± 0.02 eV
Barrier: 1.06 ± 0.02 eV


Reactant: CC1C=CP(C)CC1
Product: C/C=C\C=P\C.C=C
Reaction energy: +2.00 ± 0.03 eV
Barrier: 2.67 ± 0.03 eV

Reactant: CC1C=CP(C)CC1
Product: C=CC(C)C/C=P/C
Reaction energy: +1.12 ± 0.02 eV
Barrier: 3.63 ± 0.03 eV

Reactant: CC1C=CP(C)CC1
Product: C=CP(C)C/C=C/C
Reaction energy: +0.93 ± 0.02 eV
Barrier: 3.64 ± 0.02 eV


Reactant: CCC(C)(CC)NC
Product: C/C=C(\C)CC.CN
Reaction energy: +0.73 ± 0.02 eV
Barrier: 3.11 ± 0.02 eV

Reactant: CCC(C)(CC)NC
Product: C=C(CC)CC.CN
Reaction energy: +0.78 ± 0.02 eV
Barrier: 3.11 ± 0.02 eV

Reactant: CCC(C)(CC)NC
Product: C.CCC(CC)=NC
Reaction energy: +0.49 ± 0.02 eV
Barrier: 4.09 ± 0.09 eV

Reactant: CCC(C)(CC)NC
Product: CC.CC/C(C)=N/C
Reaction energy: +0.55 ± 0.02 eV
Barrier: 4.25 ± 0.02 eV


Reactant: COC1(OC)COC(C)=C1C
Product: COC/C(OC)=C(/C)C(C)=O
Reaction energy: +0.25 ± 0.02 eV
Barrier: 3.13 ± 0.02 eV

Reactant: COC1(OC)COC(C)=C1C
Product: C=C=C(C)C(CO)(OC)OC
Reaction energy: +1.27 ± 0.02 eV
Barrier: 3.66 ± 0.02 eV

Reactant: COC1(OC)COC(C)=C1C
Product: CO[C@@]12CO[C@@H](C)[C@]1(C)CO2
Reaction energy: +0.07 ± 0.02 eV
Barrier: 4.65 ± 0.03 eV


Reactant: ClC1(Cl)CC1.OC1=CCC=C1
Product: OC1=C[C@@H]([C@H]2CC2(Cl)Cl)CC1
Reaction energy: -0.98 ± 0.03 eV
Barrier: 2.27 ± 0.03 eV

Reactant: ClC1(Cl)CC1.OC1=CCC=C1
Product: OC1=CCC[C@@H]1[C@H]1CC1(Cl)Cl
Reaction energy: -0.96 ± 0.03 eV
Barrier: 2.55 ± 0.03 eV


Reactant: CS[C@@]1(C)O[SiH2]C[Si@@H]1C
Product: C=C(SC)[SiH](C)C[SiH2]O
Reaction energy: +0.11 ± 0.03 eV
Barrier: 2.24 ± 0.03 eV

Reactant: CS[C@@]1(C)O[SiH2]C[Si@@H]1C
Product: CC1=[Si](C)C[SiH2]O1.CS
Reaction energy: +2.07 ± 0.03 eV
Barrier: 2.94 ± 0.09 eV

Reactant: CS[C@@]1(C)O[SiH2]C[Si@@H]1C
Product: C=[SiH]OC(C)([SiH2]C)SC
Reaction energy: +2.30 ± 0.03 eV
Barrier: 3.28 ± 0.03 eV


Reactant: C[C@@H]([SiH3])CO[C@H]1C[C@@H]1C
Product: C=CCCOCC(C)[SiH3]
Reaction energy: -0.22 ± 0.03 eV
Barrier: 2.88 ± 0.03 eV


Reactant: O/C=C1\C[C@@]12CS[C@H]2S
Product: O/C=C1\CC1(C=S)CS
Reaction energy: -0.12 ± 0.03 eV
Barrier: 1.78 ± 0.03 eV

Reactant: O/C=C1\C[C@@]12CS[C@H]2S
Product: OCC1=C(CSC=S)C1
Reaction energy: +0.62 ± 0.03 eV
Barrier: 1.98 ± 0.03 eV

Reactant: O/C=C1\C[C@@]12CS[C@H]2S
Product: C=C(C=[OH+])C(=C)C([S-])S
Reaction energy: +1.11 ± 0.09 eV
Barrier: 2.26 ± 0.09 eV


Reactant: COC(F)C(=O)O
Product: COC1OC1=O.F
Reaction energy: +1.55 ± 0.02 eV
Barrier: 1.49 ± 0.02 eV

Reactant: COC(F)C(=O)O
Product: CF.O=CC(=O)O
Reaction energy: +0.55 ± 0.02 eV
Barrier: 3.33 ± 0.02 eV

Reactant: COC(F)C(=O)O
Product: COC(=O)C(O)F
Reaction energy: -0.21 ± 0.02 eV
Barrier: 3.49 ± 0.02 eV

Reactant: COC(F)C(=O)O
Product: COC(F)=C(O)O
Reaction energy: +1.29 ± 0.02 eV
Barrier: 3.51 ± 0.02 eV

Reactant: COC(F)C(=O)O
Product: O.O=C1COC1F
Reaction energy: +1.39 ± 0.02 eV
Barrier: 3.80 ± 0.02 eV

Reactant: COC(F)C(=O)O
Product: OC1(O)COC1F
Reaction energy: +0.81 ± 0.02 eV
Barrier: 3.89 ± 0.02 eV